Lowest calculated barriers found (electronic energies, gas phase; reactants and products apart; closed-shell steps only)

{"reactant": "COC(C)(OC)S(C)(=O)=O", "reactions_ev": [{"product": "C=S(=O)(O)C(C)(OC)OC", "barrier": 2.73, "reaction_energy": 2.02, "error": 0.03, "type": "[1,3] hydrogen shift"}, {"product": "C=C(OC)S(C)(=O)=O.CO", "barrier": 3.03, "reaction_energy": 1.05, "error": 0.03, "type": "loss of methanol"}, {"product": "CC(=O)S(C)(=O)=O.COC", "barrier": 3.09, "reaction_energy": 0.44, "error": 0.03}, {"product": "C=O.COC(C)=S(C)(=O)O", "barrier": 4.16, "reaction_energy": 2.99, "error": 0.03, "type": "loss of formaldehyde"}, {"product": "CCS(=O)(=O)C(C)(O)OC", "barrier": 4.41, "reaction_energy": -0.64, "error": 0.03}]}


{"reactant": "C/C(CN)=N\\N(C)P", "reactions_ev": [{"product": "CC(CN)/N=[N+](/C)[PH-]", "barrier": 1.62, "reaction_energy": 0.4, "error": 0.03, "type": "[1,4] hydrogen shift"}, {"product": "C.C=C(CN)/N=N/P", "barrier": 3.37, "reaction_energy": 0.86, "error": 0.02, "type": "loss of methane"}]}


{"reactant": "COC(=O)CC(CCl)(OC)OC", "reactions_ev": [{"product": "CO/C(O)=C\\C(CCl)(OC)OC", "barrier": 3.41, "reaction_energy": 1.3, "error": 0.04, "type": "[1,3] hydrogen shift"}, {"product": "CO/C(O)=C/C(CCl)(OC)OC", "barrier": 3.42, "reaction_energy": 1.13, "error": 0.04, "type": "[1,3] hydrogen shift"}]}


{"reactant": "COC(CN(C)C)(OC)C(F)F", "reactions_ev": [{"product": "CO.COC(CN(C)C)=C(F)F", "barrier": 3.34, "reaction_energy": 1.15, "error": 0.04, "type": "loss of methanol"}]}


{"reactant": "COC(CCC(=O)O)(OC)C(C)C", "reactions_ev": [{"product": "CCC(OC)(OC)C(C)C.O=C=O", "barrier": 3.31, "reaction_energy": -0.24, "error": 0.02, "type": "loss of carbon dioxide"}, {"product": "COC(CC=C=O)(OC)C(C)C.O", "barrier": 3.57, "reaction_energy": 1.59, "error": 0.02, "type": "loss of water"}]}


{"reactant": "CO[C@H](N)[C@@](O)(Br)OC", "reactions_ev": [{"product": "Br.COC(=O)C(N)OC", "barrier": 0.76, "reaction_energy": 0.06, "error": 0.03, "type": "loss of hydrogen bromide"}, {"product": "CO.COC(N)C(=O)Br", "barrier": 1.99, "reaction_energy": 0.55, "error": 0.03, "type": "loss of methanol"}, {"product": "CO.COC(O)(Br)C=N", "barrier": 2.7, "reaction_energy": 0.79, "error": 0.03, "type": "loss of methanol"}]}


{"reactant": "CSC1(C)CCN1C#N", "reactions_ev": [{"product": "C=C(CCN=C=N)SC", "barrier": 1.76, "reaction_energy": -0.05, "error": 0.03}, {"product": "C=C(C)SC.C=NC#N", "barrier": 1.85, "reaction_energy": 0.86, "error": 0.09, "type": "retro-[2+2] cycloaddition"}, {"product": "C=C.CS/C(C)=N/C#N", "barrier": 2.99, "reaction_energy": 0.37, "error": 0.03, "type": "retro-[2+2] cycloaddition"}]}


{"reactant": "C/C=C\\C(F)=S.N#CN1CO1", "reactions_ev": [{"product": "C[C@H]1N=C=NCO[C@H]1C(F)=S", "barrier": 1.01, "reaction_energy": -2.3, "error": 0.09}, {"product": "CC=C=C(F)SC(=N)N1CO1", "barrier": 1.52, "reaction_energy": 0.17, "error": 0.03, "type": "addition"}]}


{"reactant": "C/C=C1/COC(C)S1", "reactions_ev": [{"product": "CC1CC1=S.CC=O", "barrier": 2.56, "reaction_energy": 1.78, "error": 0.03, "type": "loss of acetaldehyde"}, {"product": "C=COCC(=S)CC", "barrier": 2.67, "reaction_energy": 0.78, "error": 0.02}, {"product": "C=COC/C(S)=C/C", "barrier": 2.69, "reaction_energy": 0.83, "error": 0.02}, {"product": "C=CS/C(=C\\C)CO", "barrier": 3.26, "reaction_energy": 0.71, "error": 0.03}, {"product": "C=CC(=S)COCC", "barrier": 3.64, "reaction_energy": 0.91, "error": 0.09}]}


{"reactant": "C/C(=N\\N)C(C)C(C)C", "reactions_ev": [{"product": "C/C(=[NH+]\\[NH-])C(C)C(C)C", "barrier": 2.95, "reaction_energy": 0.99, "error": 0.03, "type": "[1,2] hydrogen shift"}, {"product": "C.CC(C)C(C)C#[N+][NH-]", "barrier": 3.55, "reaction_energy": 1.85, "error": 0.03, "type": "loss of methane"}]}


{"reactant": "CN1CC(C=O)=NC1Br", "reactions_ev": [{"product": "Br.Cn1cnc(C=O)c1", "barrier": 0.6, "reaction_energy": -0.35, "error": 0.03, "type": "loss of hydrogen bromide"}, {"product": "CN1C/C(=C\\[O-])[NH+]=C1Br", "barrier": 2.92, "reaction_energy": 1.31, "error": 0.03, "type": "[1,2] hydrogen shift"}, {"product": "CN1C[C]NC1Br.[C-]#[O+]", "barrier": 3.01, "reaction_energy": 1.51, "error": 0.03, "type": "loss of carbon monoxide"}, {"product": "O=CC1CN(CBr)C=N1", "barrier": 3.27, "reaction_energy": -0.17, "error": 0.03}]}


{"reactant": "C=C=NC(=C=CC)CC", "reactions_ev": [{"product": "CCC#CC(C)CC#N", "barrier": 0.99, "reaction_energy": -1.36, "error": 0.03, "type": "[3,3] sigmatropic shift"}, {"product": "C=C1N=C(CC)/C1=C/C", "barrier": 1.22, "reaction_energy": -0.83, "error": 0.03, "type": "ring closure (ring of 4)"}, {"product": "C/C=C1\\CC#[N+][C-]1CC", "barrier": 1.65, "reaction_energy": 0.7, "error": 0.09, "type": "ring closure (ring of 5)"}, {"product": "C#C/N=C(\\C=C/C)CC", "barrier": 2.09, "reaction_energy": -0.21, "error": 0.03, "type": "[1,5] hydrogen shift"}, {"product": "C=C.C=C=NC#CCC", "barrier": 2.72, "reaction_energy": 1.44, "error": 0.03, "type": "loss of ethylene"}]}